Calculated reactions, lowest barriers found (gas phase, electronic energies; reactants and products apart; closed-shell steps only; machine-learned potential)

# C=C(C)OCC(C)=O
1. C=C1CC(C)(O)CO1; activation energy 2.01 ± 0.01 eV; reaction energy -0.23 ± 0.01 eV
2. C=C1COC(C)(C)O1; activation energy 2.34 ± 0.02 eV; reaction energy -0.18 ± 0.01 eV
3. C=C(O)COC(=C)C; activation energy 3.02 ± 0.01 eV; reaction energy 0.46 ± 0.01 eV
4. C=C1COC(C)CO1; activation energy 3.07 ± 0.01 eV; reaction energy 0.29 ± 0.01 eV
5. C=C(C)O/C=C(\C)O; activation energy 3.16 ± 0.01 eV; reaction energy 0.54 ± 0.01 eV
6. C=C=C.CC(=O)CO; activation energy 3.77 ± 0.01 eV; reaction energy 1.38 ± 0.01 eV

# C[C@@H](Cl)[C@@]1(C)BS1
1. C/C=C(/C)SBCl; activation energy 0.75 ± 0.02 eV; reaction energy -1.23 ± 0.02 eV
2. C/C(Cl)=C(/C)BS; activation energy 1.73 ± 0.09 eV; reaction energy -0.48 ± 0.02 eV
3. C[C@H](B=S)[C@@H](C)Cl; activation energy 1.75 ± 0.09 eV; reaction energy -1.10 ± 0.02 eV
4. C=C(BS)C(C)Cl; activation energy 1.84 ± 0.09 eV; reaction energy -0.32 ± 0.02 eV
5. CBC(=S)C(C)Cl; activation energy 2.10 ± 0.02 eV; reaction energy 0.55 ± 0.02 eV

# C=CC(=C)OC(=C)O
1. C=C=O.C=CC(C)=O; activation energy 1.31 ± 0.01 eV; reaction energy -0.05 ± 0.01 eV
2. C=C=CCCC(=O)O; activation energy 1.60 ± 0.02 eV; reaction energy -0.89 ± 0.01 eV
3. C=C(O)OC1=CCC1; activation energy 2.02 ± 0.02 eV; reaction energy 0.41 ± 0.01 eV
4. C=C=O.C=CC(=C)O; activation energy 2.14 ± 0.01 eV; reaction energy 0.37 ± 0.01 eV
5. C#CC=C.CC(=O)O; activation energy 2.14 ± 0.01 eV; reaction energy 0.11 ± 0.01 eV
6. C=CC(=C)OC(C)=O; activation energy 2.15 ± 0.01 eV; reaction energy -1.07 ± 0.01 eV

# FC1CCON1.N/C(C=S)=C\F
1. N/C(=C/S)[C@@H](F)N1OCC[C@@H]1F; activation energy 0.71 ± 0.04 eV; reaction energy -0.82 ± 0.04 eV
2. N/C(=C/S[C@@H]1C[C@@H](F)NO1)CF; activation energy 1.93 ± 0.09 eV; reaction energy -0.87 ± 0.04 eV
3. N/C(=C/SC1(F)CCON1)CF; activation energy 1.98 ± 0.09 eV; reaction energy -0.71 ± 0.04 eV
4. N/C(=C/S[C@@H]1CON[C@@H]1F)CF; activation energy 2.20 ± 0.09 eV; reaction energy -0.55 ± 0.04 eV
5. N/C(=C/S)[C@@H](F)[C@@H]1C[C@@H](F)NO1; activation energy 2.21 ± 0.04 eV; reaction energy -0.92 ± 0.04 eV
6. N/C(=C/S)[C@@H](F)[C@@H]1CON[C@@H]1F; activation energy 2.21 ± 0.04 eV; reaction energy -0.73 ± 0.04 eV

# O=C(S)C(P)C1CC1
1. OC(=S)C(P)C1CC1; activation energy 1.44 ± 0.03 eV; reaction energy 0.15 ± 0.02 eV
2. O[C@@]1(S)P[C@H]1C1CC1; activation energy 2.20 ± 0.03 eV; reaction energy 0.75 ± 0.03 eV
3. O=C1SCCCC1P; activation energy 2.74 ± 0.02 eV; reaction energy -1.06 ± 0.02 eV
4. O=C=C(P)C1CC1.S; activation energy 2.83 ± 0.02 eV; reaction energy 1.17 ± 0.02 eV
5. O/C(S)=C(\P)C1CC1; activation energy 2.96 ± 0.03 eV; reaction energy 0.54 ± 0.02 eV
6. O=C=S.PCC1CC1; activation energy 3.06 ± 0.02 eV; reaction energy -0.29 ± 0.02 eV
7. C1=CC1.O/C(S)=C\P; activation energy 3.59 ± 0.03 eV; reaction energy 2.83 ± 0.02 eV

# O=C(CC(=O)C(F)F)Cc1ccccc1
1. O=C1CC2=C[C@@H]3C=C[C@H]2O[C@]3(C(F)F)C1; activation energy 2.56 ± 0.05 eV; reaction energy 2.03 ± 0.05 eV
2. O=C1CC2=CC=CC[C@@H]2[C@@H]1C(=O)C(F)F; activation energy 3.55 ± 0.05 eV; reaction energy 0.81 ± 0.05 eV